Computed reactions, easiest found (gas phase, electronic energies; reactants and products apart; closed-shell steps only)

CN1CCC1(C)CF

| product | barrier (kJ/mol) | reaction energy (kJ/mol) |
|---|---|---|
| C=C(C)CF.C=NC | 248 ± 9 | 67 ± 2 |
| C=NCCC(C)CF | 260 ± 9 | -34 ± 2 |
| C/N=C(/C)CF.C=C | 275 ± 9 | 68 ± 2 |
| C=NC(C)(CC)CF | 277 ± 9 | -36 ± 2 |

CO/C(C)=C\C(N)=C/Cl

| product | barrier (kJ/mol) | reaction energy (kJ/mol) |
|---|---|---|
| CC(=O)/C=C(/N)C(C)Cl | 243 ± 3 | -127 ± 3 |
| CO/C(C)=C\C(=N)CCl | 245 ± 3 | -13 ± 3 |

N=C[C@H]1O[C@@H]2C[C@H]1N=C2F

| product | barrier (kJ/mol) | reaction energy (kJ/mol) |
|---|---|---|
| FC1=CCC=N1.N=CC=O | 150 ± 3 | 68 ± 3 |
| F[C@]12N=CC[C@H]1OC=CN2 | 160 ± 3 | -47 ± 3 |
| N/C=C1/O[C@@H]2C[C@H]1N=C2F | 273 ± 3 | 13 ± 3 |
| N=C=C[C@H]1C[C@@H](O)C(F)=N1 | 338 ± 3 | 19 ± 3 |
| N=C[C@H]1O[C@]2(F)C=C[C@H]1N2 | 384 ± 3 | 25 ± 3 |

C#C/C(CCl)=C(\C)C(C)O

| product | barrier (kJ/mol) | reaction energy (kJ/mol) |
|---|---|---|
| C=C=C(CCl)C(=C)C(C)O | 227 ± 3 | 4 ± 3 |
| C#C/C(CCl)=C(\C)C=C.O | 296 ± 3 | 47 ± 3 |
| C#C/C(=C\C)CCl.CC=O | 361 ± 3 | 60 ± 3 |

CC1=C(Cl)PN1.CCNC(=N)F

| product | barrier (kJ/mol) | reaction energy (kJ/mol) |
|---|---|---|
| CCN[C@](N)(F)[C@@]1(C)NP=C1Cl | 122 ± 4 | -53 ± 4 |
| CCNC(N)(F)C1(Cl)[PH]2=NC21C | 130 ± 4 | -63 ± 4 |
| CCNC(N)(F)P1NC(C)=C1Cl | 151 ± 4 | -48 ± 4 |

C=C1C[C@H](C)C[C@H]1O

| product | barrier (kJ/mol) | reaction energy (kJ/mol) |
|---|---|---|
| C[C@@H]1C[C@H]2O[C@@]2(C)C1 | 265 ± 1 | 17 ± 1 |
| C[C@@H]1CC(=O)[C@@H](C)C1 | 283 ± 2 | -69 ± 1 |
| C=C(C=O)CC(C)C | 359 ± 1 | 10 ± 1 |
| C=C1C[C@H](C)[C@@H](O)C1 | 409 ± 1 | -1 ± 1 |

C=CN1C[SiH2]COC1F

| product | barrier (kJ/mol) | reaction energy (kJ/mol) |
|---|---|---|
| C/C=[N+]1\[CH-][SiH2]COC1F | 205 ± 3 | 91 ± 3 |
| F[C@H]1OC[C@@H]2C[SiH2]CN21 | 209 ± 3 | -80 ± 3 |
| C/C=[N+]1\C[SiH-]COC1F | 227 ± 3 | 154 ± 3 |
| C=CN1C[Si@H](C)O[C@H]1F | 244 ± 3 | -212 ± 3 |
| C[C@H]1[C@H]2O[C@H](F)N1C[SiH2]2 | 280 ± 9 | -34 ± 3 |

C[C@H]1[C@@H]2O[C@]12N=S

| product | barrier (kJ/mol) | reaction energy (kJ/mol) |
|---|---|---|
| CC(C#[N+][S-])C=O | 21 ± 9 | -259 ± 9 |
| C/C=C/OC#[N+][S-] | 67 ± 9 | -132 ± 9 |

C=C(CCF)NOC

| product | barrier (kJ/mol) | reaction energy (kJ/mol) |
|---|---|---|
| C=O.CC(=N)CCF | 140 ± 3 | -115 ± 2 |
| CO/N=C(/C)CCF | 226 ± 2 | -60 ± 2 |

CC1=CCC(=O)CC1=N

| product | barrier (kJ/mol) | reaction energy (kJ/mol) |
|---|---|---|
| C=C1[C@H]2CC(=O)C[C@@]12N | 245 ± 3 | 138 ± 3 |
| CC1=CCC(=O)C=C1N | 255 ± 3 | -20 ± 3 |
| CC1=CCC(O)=CC1=N | 267 ± 3 | 9 ± 3 |
| C=C1C(=N)C[C@]2(O)C[C@H]12 | 345 ± 3 | 117 ± 3 |
| C=C=O.C=CC(C)=C=N | 360 ± 3 | 245 ± 3 |
| CC(=O)C/C=C(/C)C#N | 397 ± 3 | 17 ± 3 |

C1=CC2=C(C1)C2.CC#CCSN

| product | barrier (kJ/mol) | reaction energy (kJ/mol) |
|---|---|---|
| CC1=C(CSN)[C@H]2C=C3C[C@@]31C2 | 73 ± 4 | -217 ± 4 |
| CC1=C(CSN)[C@]23CC2=C[C@@H]1C3 | 78 ± 4 | -207 ± 4 |
| C=C=C(CSN)C1CCC2=C1C2 | 146 ± 4 | -97 ± 4 |
| NSCC#CCC12CCC=C1C2 | 210 ± 9 | -142 ± 4 |

CC(C)(C)/C(CO)=N/S

| product | barrier (kJ/mol) | reaction energy (kJ/mol) |
|---|---|---|
| CC(C)(C)/C(CO)=[NH+]/[S-] | 187 ± 3 | -2 ± 3 |
| C=C(N=S)C(C)(C)C.O | 191 ± 3 | 118 ± 9 |
| CC(C)(C)C#[N+][S-].CO | 285 ± 3 | 96 ± 3 |
| C=O.CC(C)(C)/C=N/S | 395 ± 3 | 82 ± 3 |